[R]CC(=O)CCO: computed barriers against R (gas phase, electronic energies; closed-shell steps only; lowest routes found)

R = trifluoromethyl: O=C(CCO)CC(F)(F)F → OC/C=C(\O)CC(F)(F)F

barrier, reaction energy (kJ/mol)
R = trifluoromethyl, 232 ± 3, 35 ± 3
R = bromo, 235 ± 2, 33 ± 2
R = cyanomethyl, 236 ± 3, 38 ± 3
R = silyl, 237 ± 2, 46 ± 2
R = H, 238 ± 1, 41 ± 1
R = ethyl, 239 ± 1, 42 ± 1
R = methyl, 243 ± 1, 43 ± 1